Computed reactions, easiest found (gas phase, electronic energies; reactants and products apart; closed-shell steps only)

Reactant: CO[C@@H]1[C@H](N)[C@@H](N)[C@H]1CBr
Product: CO[C@H]1C[C@H](Br)[C@H](N)[C@H]1N
Barrier: 2.46 ± 0.03 eV
Reaction energy: -0.76 ± 0.03 eV

Reactant: CO[C@@H]1[C@H](N)[C@@H](N)[C@H]1CBr
Product: Br.C=C1[C@H](N)[C@@H](N)[C@H]1OC
Barrier: 2.53 ± 0.03 eV
Reaction energy: 0.98 ± 0.03 eV

Reactant: CO[C@@H]1[C@H](N)[C@@H](N)[C@H]1CBr
Product: CO[C@@H]1C(N)=C[C@H]1CBr.N
Barrier: 2.95 ± 0.03 eV
Reaction energy: 0.58 ± 0.03 eV

Reactant: CO[C@@H]1[C@H](N)[C@@H](N)[C@H]1CBr
Product: CO[C@@H](CCBr)[C@H](N)C=N
Barrier: 3.97 ± 0.03 eV
Reaction energy: -0.21 ± 0.03 eV

---

Reactant: C=C=NP1CC1.O=C=C=CN=O
Product: O=C=C1/C(=N\P2CC2)CC1N=O
Barrier: 0.24 ± 0.04 eV
Reaction energy: -2.01 ± 0.04 eV

Reactant: C=C=NP1CC1.O=C=C=CN=O
Product: O=C=C(/C=N/[O-])CC#[N+]P1CC1
Barrier: 0.29 ± 0.04 eV
Reaction energy: -0.46 ± 0.09 eV

Reactant: C=C=NP1CC1.O=C=C=CN=O
Product: O=C=C=CN1OC/C1=N/P1CC1
Barrier: 0.64 ± 0.04 eV
Reaction energy: -1.45 ± 0.04 eV